Calculated reactions, lowest barriers found (gas phase, electronic energies; products apart; closed-shell steps only; from a machine-learned potential)

reaction, barrier, reaction energy (eV)
CC(C)(C)C#CC(S)[SiH2]CCl>>C[Si@H](Cl)[C@@H](S)C#CC(C)(C)C,2.53 ± 0.03,-1.94 ± 0.03
CC(C)(C)C#CC(S)[SiH2]CCl>>CC(C)(C)C(S)=C=C[SiH2]CCl,2.59 ± 0.09,-0.18 ± 0.03
CC(C)(C)C#CC(S)[SiH2]CCl>>C=[SiH]C(S)C#CC(C)(C)C.Cl,3.38 ± 0.09,+1.55 ± 0.03